Computed reactions, easiest found (gas phase, electronic energies; relative to separate molecules; from a machine-learned potential)

# Oc1cc[nH]c1.S=C1CNS1
→ SC1(Oc2cc[nH]c2)CNS1: barrier 33.0 ± 0.8 kcal/mol, energy change -4.5 ± 0.8 kcal/mol
→ OC1=CNC(SC2=CNS2)C1: barrier 34.6 ± 0.8 kcal/mol, energy change +7.6 ± 0.8 kcal/mol
→ S=CCNSOc1cc[nH]c1: barrier 52.2 ± 2.1 kcal/mol, energy change -6.5 ± 0.8 kcal/mol